[1,3] hydrogen shift, calculated (gas phase, no zero-point energy; closed-shell steps only)

(barrier, reaction energy; kcal/mol)
- OC=C=COC(F)(F)F → O=C/C=C/OC(F)(F)F: 43.0 ± 0.6, -26.2 ± 0.6
- CCC1=NCC=CS1 → CCC1N=CC=CS1: 87.3 ± 0.6, 2.7 ± 0.6
- C/C=N/C(C)(N)OCN → C=CNC(C)(N)OCN: 71.0 ± 0.6, 7.1 ± 0.6
- N#CCC=C=CC(F)F → N#C/C=C/C=C\C(F)F: 68.1 ± 0.6, -14.6 ± 0.6
- C=CO[C@](C)(O)[C@H](F)CC=O → C=CO[C@](C)(O)[C@H](F)/C=C\O: 68.6 ± 0.8, 3.3 ± 0.8
- CN(C)C1=NNC1=O → CN(C)C1=NN=C1O: 73.1 ± 0.6, 26.2 ± 0.6
- COCC=C=CCC(C)=O → C=C(O)CC=C=CCOC: 69.2 ± 0.4, 11.3 ± 0.4
- OC1=C(CCS)CN1 → O=C1NCC1CCS: 58.9 ± 0.6, -29.1 ± 0.6
- C=C=CC(C)C → C=CC=C(C)C: 71.0 ± 0.3, -16.2 ± 0.2
- C/C=N/C(=C/P)CO → C=CN/C(=C/P)CO: 70.7 ± 0.6, 1.4 ± 0.6